Computed reactions, easiest found (gas phase, no zero-point energy; reactants and products apart; machine-learned potential)

From BOC(=S)CF.C=C(Cl)[C-]1C2O[S+]12
  BO[C@]1(CF)CC(Cl)=C2SO[C@@H]2S1   barrier 10.2 ± 0.9 kcal/mol, reaction energy -30.1 ± 0.9 kcal/mol
  BO[C@]1(CF)CC(Cl)=C2SO[C@H]2S1   barrier 12.0 ± 0.9 kcal/mol, reaction energy -27.5 ± 0.9 kcal/mol
  C/C(Cl)=C1/SOC1BOC(=S)CF   barrier 12.4 ± 0.9 kcal/mol, reaction energy -29.9 ± 0.9 kcal/mol
  BO/C(=C\F)SCC(Cl)[C-]1C2O[S+]12   barrier 33.0 ± 0.9 kcal/mol, reaction energy -12.3 ± 0.9 kcal/mol
  FCC1=[S+][BH-](C/C(Cl)=C2/COS2)O1   barrier 39.4 ± 0.9 kcal/mol, reaction energy -33.0 ± 0.9 kcal/mol

---

From C#CC[C@H](N)[C@@](C)(O)CN
  C=C=C.CC(O)(C=N)CN   barrier 52.4 ± 0.7 kcal/mol, reaction energy 19.7 ± 0.7 kcal/mol
  C=C1C[C@H](N)[C@@](C)(O)[C@@H]1N   barrier 78.7 ± 2.1 kcal/mol, reaction energy -28.7 ± 0.7 kcal/mol
  C[C@@]1(CN)OC=CC[C@@H]1N   barrier 84.7 ± 0.7 kcal/mol, reaction energy -24.2 ± 0.7 kcal/mol
  C[C@]1(O)CNC=CC[C@@H]1N   barrier 87.2 ± 2.1 kcal/mol, reaction energy -27.7 ± 0.7 kcal/mol
  C=C1C[C@H](N)[C@@](O)(CN)C1   barrier 88.5 ± 0.7 kcal/mol, reaction energy -29.8 ± 0.7 kcal/mol
  C#CC.CC(O)(C=N)CN   barrier 103.6 ± 0.7 kcal/mol, reaction energy 18.3 ± 0.7 kcal/mol

---

From C=C1CC1(C)CN=S
  C=NSCC1=C(C)C1   barrier 21.9 ± 2.1 kcal/mol, reaction energy -2.5 ± 2.1 kcal/mol
  C=C1C=C1C.C=NS   barrier 47.8 ± 2.1 kcal/mol, reaction energy 25.6 ± 2.1 kcal/mol
  C[C@]12C=NSC[C@@H]1C2   barrier 51.4 ± 2.1 kcal/mol, reaction energy -21.1 ± 2.1 kcal/mol
  C=C1CC1(C)/C=N/S   barrier 51.7 ± 2.1 kcal/mol, reaction energy -19.1 ± 2.1 kcal/mol

---

From CC1(O)CC=C(N)CO1
  CC(=O)C/C=C(/N)CO   barrier 45.9 ± 0.6 kcal/mol, reaction energy 6.9 ± 0.6 kcal/mol
  CC(=O)CCC1(N)CO1   barrier 46.1 ± 0.6 kcal/mol, reaction energy 15.2 ± 0.6 kcal/mol
  CC1=CC=C(N)CO1.O   barrier 63.6 ± 0.6 kcal/mol, reaction energy 14.7 ± 0.6 kcal/mol
  C=CC(N)COC(C)=O   barrier 63.8 ± 0.7 kcal/mol, reaction energy 1.3 ± 0.6 kcal/mol
  C/C(O)=C/C=C(/N)CO   barrier 67.0 ± 0.6 kcal/mol, reaction energy 13.2 ± 0.6 kcal/mol
  CC1(O)CCC(=N)CO1   barrier 68.6 ± 0.6 kcal/mol, reaction energy -2.9 ± 0.6 kcal/mol
  C/C=C(/N)COC(C)=O   barrier 80.2 ± 0.6 kcal/mol, reaction energy -5.2 ± 0.6 kcal/mol

---

From C/C=C(/CO)SCC(Cl)SC
  C=C(Cl)SC.CCC(=S)CO   barrier 51.9 ± 0.8 kcal/mol, reaction energy 18.4 ± 0.8 kcal/mol
  CC[C@]1(SC[C@H](Cl)SC)CO1   barrier 60.2 ± 0.8 kcal/mol, reaction energy 11.1 ± 0.8 kcal/mol
  C=CCl.CSC(C)C(=S)CO   barrier 61.3 ± 0.8 kcal/mol, reaction energy 21.9 ± 0.8 kcal/mol
  C=CC(=S)CO.CSC(C)Cl   barrier 71.5 ± 0.8 kcal/mol, reaction energy 15.5 ± 0.8 kcal/mol
  C/C=C(/CO)S/C=C/Cl.CS   barrier 73.2 ± 2.1 kcal/mol, reaction energy 24.2 ± 0.8 kcal/mol
  C=CC(=C)SCC(Cl)SC.O   barrier 83.7 ± 0.8 kcal/mol, reaction energy 12.1 ± 0.8 kcal/mol

---

From COCC[C+](C)[SiH3]
  C=C([SiH3])CC[OH+]C   barrier 1.4 ± 0.5 kcal/mol, reaction energy -12.6 ± 0.5 kcal/mol
  CC1CC[O+](C)[SiH2]1   barrier 8.2 ± 0.5 kcal/mol, reaction energy -62.2 ± 0.5 kcal/mol

---

From BrC1=C2SC=C2OO1.OC1COP1
  O[C@H]1COP1[C@@]12CSC1=C(Br)OO2   barrier 18.7 ± 0.9 kcal/mol, reaction energy -41.0 ± 0.9 kcal/mol

---

From C=C[SiH2]CC(Br)CC
  Br.C=C[SiH2]C/C=C\C   barrier 44.8 ± 0.6 kcal/mol, reaction energy 21.1 ± 0.6 kcal/mol
  Br.C=C[SiH2]C/C=C/C   barrier 45.6 ± 0.6 kcal/mol, reaction energy 20.4 ± 0.6 kcal/mol
  Br.C=C[SiH2]/C=C/CC   barrier 48.2 ± 0.6 kcal/mol, reaction energy 21.0 ± 0.6 kcal/mol
  C=C[SiH2]CC(C)CBr   barrier 64.2 ± 0.6 kcal/mol, reaction energy 0.9 ± 0.6 kcal/mol

---

From C=C(C)SS
  CC1(C)SS1   barrier 54.5 ± 0.4 kcal/mol, reaction energy -4.9 ± 0.3 kcal/mol
  C#CC.SS   barrier 75.2 ± 0.4 kcal/mol, reaction energy 37.8 ± 0.3 kcal/mol

---

From C=C1[C@H]2N1C[C@@]2(F)/N=C\N
  C=C1CN1C/C(F)=N\C=N   barrier 44.7 ± 0.7 kcal/mol, reaction energy -6.4 ± 0.7 kcal/mol
  C=C1C(/C(F)=N\C=N)N1C   barrier 50.7 ± 0.7 kcal/mol, reaction energy -7.9 ± 0.7 kcal/mol

---

From C#C/N=C(\C#N)C(=O)ON=S
  O=C(ON=S)C1=C=NC=C=N1   barrier 30.7 ± 0.8 kcal/mol, reaction energy 16.3 ± 0.8 kcal/mol
  C#CN1C2=C=NSN1OC2=O   barrier 61.6 ± 0.9 kcal/mol, reaction energy 59.3 ± 0.8 kcal/mol

---

From CCCCCC(O)SC
  CCCCCC=O.CS   barrier 49.9 ± 0.6 kcal/mol, reaction energy 14.5 ± 0.6 kcal/mol
  CCCC/C=C/O.CS   barrier 67.2 ± 0.6 kcal/mol, reaction energy 23.1 ± 0.6 kcal/mol
  CCCC/C=C\SC.O   barrier 78.1 ± 0.6 kcal/mol, reaction energy 13.6 ± 0.6 kcal/mol
  CCCCC.CSC=O   barrier 88.3 ± 0.6 kcal/mol, reaction energy 7.1 ± 0.6 kcal/mol